Calculated barriers for different R in [R]CC=C=O with vinyl alcohol (addition) (gas phase, no zero-point energy; relative to separate molecules; lowest routes found; machine-learned potential)

R = 4-(trifluoromethyl)phenyl: C=CO.O=C=CCc1ccc(C(F)(F)F)cc1 → O=CCC(=O)CCc1ccc(C(F)(F)F)cc1

barrier, reaction energy (kJ/mol)
- fluoro  79 ± 2  -146 ± 2
- propynyl  100 ± 2  -158 ± 2
- 4-(trifluoromethyl)phenyl  114 ± 5  -154 ± 5
- 4-chlorophenyl  81 ± 4  -154 ± 4
- aminomethyl  104 ± 3  -146 ± 3
- hydroxy  89 ± 1  -156 ± 1